Lowest calculated barriers found (gas phase, electronic energies; products apart; from a machine-learned potential, ±0.4 kcal/mol)

# CC1(C)C[SiH2]N1
* C=C(C)C.N=[SiH2], barrier 50.2 kcal/mol, ΔE 45.7 kcal/mol